Addition, calculated (gas phase, no zero-point energy; relative to separate molecules; closed-shell steps only; from a machine-learned potential)

barrier, reaction energy in kcal/mol
- C1=CCC=C1.O=C(Cl)CC(F)(F)F → FC(F)(F)/C=C(\Cl)OC1CC=CC1: 43.3 ± 0.9, 6.9 ± 0.9
- C#N.CC#CCC(=O)Cl → C=NC(C)=C=CC(=O)Cl: 41.9 ± 0.6, -5.0 ± 0.6
- NO.O=C(Cl)CC1CCC1 → ONC(O)(Cl)CC1CCC1: 33.7 ± 0.7, -6.9 ± 0.7
- CO.O=C(Cl)Cc1ccncc1 → COC1CC(CC(=O)Cl)=CC=N1: 62.6 ± 0.8, 10.4 ± 0.8
- C=COC.CC#CCC(=O)Cl → COC(C)C(C)=C=CC(=O)Cl: 27.8 ± 0.8, -25.8 ± 0.8
- C=P.CC(=O)CC(=O)Cl → CPO/C(C)=C\C(=O)Cl: 21.3 ± 0.6, -27.1 ± 0.6
- C=CO.O=C(Cl)CS → O=C(Cl)CSCCO: 50.7 ± 0.7, -21.3 ± 0.6
- C#N.CC#CCC(=O)Cl → C=C=C(CC(=O)Cl)N=C: 42.6 ± 0.6, -1.3 ± 0.6
- Br.O=C(Cl)CO → OCC(O)(Cl)Br: 24.4 ± 0.4, -2.2 ± 0.5
- C1=CCC=C1.COCCC(=O)Cl → COCCC(Cl)OC1C=CC=C1: 52.2 ± 0.9, 4.8 ± 0.8